Easiest reactions found, calculated (gas phase, electronic energies; products apart; closed-shell steps only)

Start: CC[C@H]1C(=S)[C@@]1(F)O[SiH3]
- CC/C(C=S)=C(/F)O[SiH3]: reaction energy -121 ± 3 kJ/mol   barrier 232 ± 3 kJ/mol
- C=C.FC1(O[SiH3])C=C1S: reaction energy +129 ± 3 kJ/mol   barrier 234 ± 3 kJ/mol
- CCC1=C(O[SiH3])C1=S.F: reaction energy +22 ± 3 kJ/mol   barrier 243 ± 3 kJ/mol
- CC[C@H]1[C@H]2S[SiH2]O[C@@]12F: reaction energy -211 ± 3 kJ/mol   barrier 297 ± 9 kJ/mol

---

Start: C[C@H]1[C@@H](N)CCN1Cl
- CC1=NCCC1N.Cl: reaction energy -66 ± 2 kJ/mol   barrier 206 ± 9 kJ/mol
- C[C@@]1(Cl)NCC[C@@H]1N: reaction energy -129 ± 2 kJ/mol   barrier 209 ± 3 kJ/mol
- C[C@@H]1N=CC[C@@H]1N.Cl: reaction energy -50 ± 2 kJ/mol   barrier 227 ± 9 kJ/mol
- C[C@@H]1N[C@H](Cl)C[C@@H]1N: reaction energy -110 ± 2 kJ/mol   barrier 275 ± 2 kJ/mol
- CC1C=CCN1Cl.N: reaction energy +70 ± 2 kJ/mol   barrier 299 ± 2 kJ/mol

---

Start: C=CCC(C)(N)CN
- C=CC.CC(=N)CN: reaction energy +68 ± 2 kJ/mol   barrier 215 ± 2 kJ/mol
- C[C@H]1C[C@](C)(N)CN1: reaction energy -52 ± 2 kJ/mol   barrier 229 ± 2 kJ/mol
- C=C(N)CN.C=CC: reaction energy +81 ± 2 kJ/mol   barrier 258 ± 3 kJ/mol
- C=C/C=C(\C)CN.N: reaction energy +55 ± 2 kJ/mol   barrier 277 ± 2 kJ/mol
- C=CCC(C)N.C=N: reaction energy +107 ± 2 kJ/mol   barrier 333 ± 9 kJ/mol
- C[C@@H]1C[C@@](N)(CN)C1: reaction energy +8 ± 2 kJ/mol   barrier 418 ± 2 kJ/mol
- C=CCC(C)=N.CN: reaction energy +79 ± 2 kJ/mol   barrier 442 ± 2 kJ/mol